Ring closure (ring of 5), calculated reaction energy and barrier (gas phase, electronic energies; closed-shell steps only; from a machine-learned potential)

reaction energy, barrier in kcal/mol
CC(=C=S)C(O)CN | CC1=C([S-])[NH2+]CC1O | -4 ± 1 | 8 ± 1
C=C=N/C(N)=N/C | CN1C[C]N=C1N | +19 ± 1 | 34 ± 1
C=NSC/N=C(/F)C(=O)Br | [O-]/C(Br)=C(/F)N1CN=[S+]C1 | +30 ± 2 | 41 ± 2
CNC([SiH3])C([O-])=C=[N+]=S | CNC([SiH3])C1=C=NSO1 | +39 ± 1 | 43 ± 1
C=C=CC(CC)CCN | C=[C-][C@H]1[NH2+]CC[C@@H]1CC | +42 ± 1 | 48 ± 1
C=C1NC=C(N)C(=O)C1(N)Br | N[C@]1(Br)C(=O)[C@@]2(N)[CH-][NH+]=C1C2 | +63 ± 1 | 67 ± 1